Computed reactions, easiest found (electronic energies, gas phase; relative to separate molecules; ±0.8 kcal/mol)

Reactions of CCC(O)C=O.CNC(N)Cl
- CC[C@@H](O)[C@H](O)N[C@@H](Cl)NC: activation energy 28.3 kcal/mol; reaction energy -13.3 kcal/mol  (addition)